Calculated reactions and barriers (gas phase, electronic energies; products apart; from a machine-learned potential)

CC1=C(F)[CH:1]([OH:2])[CH2:3]N1 → Cc1[nH][cH:3][cH:1]c1F.[OH2:2] (loss of water): broken C1–O2, C3–H4; formed O2–H4; reaction energy -41 ± 2 kJ/mol, barrier 214 ± 2 kJ/mol

C[C:1]1=[C:2](F)C([OH:3])CN1 → C[C@:1]12NC[C@H]([C@@H:2]1F)[O:3]2 (rearrangement): broken O3–H4; formed C1–O3, C2–H4; reaction energy 50 ± 2 kJ/mol, barrier 244 ± 3 kJ/mol

CC1=C(F)[CH:1]([OH:2])C[NH:3]1 → CC1=[N:3]C[CH:1]=C1F.[OH2:2] (loss of water): broken C1–O2, N3–H4; formed O2–H4; reaction energy -2 ± 2 kJ/mol, barrier 251 ± 2 kJ/mol

CC1=C(F)[CH:1](O)[CH2:2]N1 → C[C-]([NH+]=[CH2:2])/C(F)=[CH:1]/O (ring opening): broken C1–C2; reaction energy 154 ± 2 kJ/mol, barrier 281 ± 9 kJ/mol

C[C:1]1=[C:2](F)C([OH:3])CN1 → C[C@@H:1]1NC[C@@H]2[C@@:2]1(F)[O:3]2 (rearrangement): broken O3–H4; formed C1–H4, C2–O3; reaction energy 53 ± 2 kJ/mol, barrier 335 ± 2 kJ/mol